Partners for C#CS(C)=O: lowest calculated barriers found (gas phase, electronic energies; relative to separate molecules; ±0.5 kcal/mol)

| partner | products | barrier (kcal/mol) | reaction energy (kcal/mol) |
|---|---|---|---|
| methylborane | C=C(BC)S(C)=O | -0.6 | -60.7 |
| dimethylamine | C[NH+](C)C=C=S(C)[O-] | 3.5 | -7.9 |
| methylamine | C[NH2+]C=C=S(C)[O-] | 6.6 | -3.2 |
| formonitrile oxide | CS(=O)c1cnoc1 | 6.7 | -82.2 |
| methanethiol | CS/C=[C-]\[S+](C)O | 12.7 | -8.8 |
| phosphaethene | C#C[S+](C)CP[O-] | 16.7 | -18.3 |
| phosphine | C[S+]1[C-]=C[PH3]O1 | 18.9 | -1.8 |
| 2-methoxybutadiene | C=CC1(OC)CC=[C-][S+](C)O1 | 20.4 | -12.6 |
| furan | C[S+](O)/[C-]=C\c1ccco1 | 27.7 | -13.9 |
| hydrogen cyanide | C[S+]1[C-]=CN=CO1 | 28.4 | -0.4 |
| N,N-dimethylvinylamine | CN(C)C1C=[C-][S+](C)OC1 | 40.3 | -6.9 |
| trimethylphosphine | CSC(C=O)=P(C)(C)C | 42.9 | -69.9 |